Partners for C=CCCBr: lowest computed barriers found (gas phase, no zero-point energy; reactants and products apart; ±0.6 kcal/mol)

nitric acid: CC(CCBr)O[N+](=O)[O-], barrier 26 kcal/mol, ΔE -21 kcal/mol
2-methoxybutadiene: C=C(OC)C(C)C/C=C/CBr, barrier 36 kcal/mol, ΔE -25 kcal/mol
dimethylborane: CB(C)CCCCBr, barrier 1 kcal/mol, ΔE -33 kcal/mol
silane: CC([SiH3])CCBr, barrier 53 kcal/mol, ΔE -30 kcal/mol
methylborane: C=C(BC)CCBr.[H][H], barrier 18 kcal/mol, ΔE -2 kcal/mol
vinyl alcohol: CC(CC=O)CCBr, barrier 28 kcal/mol, ΔE -33 kcal/mol
acetic acid: CC(=O)OC(C)CCBr, barrier 32 kcal/mol, ΔE -18 kcal/mol
hydrogen cyanide: N=CC/C=C/CBr, barrier 34 kcal/mol, ΔE -10 kcal/mol